Easiest reactions found, calculated (gas phase, electronic energies; products apart; from a machine-learned potential)

reaction, reaction energy, barrier (kcal/mol)
CC1(C#CN)CCCO1 -> CC(=C=CN)CCC=O | -4.3 ± 0.6 | 48.9 ± 0.6
CC1(C#CN)CCCO1 -> CC(=C=C=N)CCCO | 9.1 ± 0.7 | 53.1 ± 0.6
CC1(C#CN)CCCO1 -> CC1(C=C=N)CCCO1 | -12.9 ± 0.6 | 74.9 ± 0.6
CC1(C#CN)CCCO1 -> C#CN.C=C1CCCO1 | 23.4 ± 0.6 | 80.2 ± 0.6
CC1(C#CN)CCCO1 -> CCCOC(C)=C=C=N | 8.8 ± 0.6 | 81.8 ± 2.1
CC1(C#CN)CCCO1 -> C=CCC(C)(O)C#CN | 8.4 ± 0.6 | 85.2 ± 0.6